Calculated reactions, lowest barriers found (gas phase, no zero-point energy; reactants and products apart; ±0.5 kcal/mol)

Reactions of C=CCC(C)=O.NO
- C=CCC(C)(O)ON: barrier 35.5 kcal/mol   ΔE = -13.2 kcal/mol  (addition)
- C.C=CCC(=O)ON: barrier 69.1 kcal/mol   ΔE = -13.4 kcal/mol

Reactions of CC=O.NO
- CC(O)NO: barrier 29.1 kcal/mol   ΔE = -17.6 kcal/mol  (addition)
- CC(O)ON: barrier 34.0 kcal/mol   ΔE = -15.9 kcal/mol  (addition)